Computed reactions, easiest found (electronic energies, gas phase; products apart; closed-shell steps only)

COC1(CS)CCC1

| product | barrier (kcal/mol) | reaction energy (kcal/mol) |
|---|---|---|
| CO.SC=C1CCC1 | 69.3 ± 0.6 | 20.4 ± 0.6 |
| COCC1(S)CCC1 | 75.9 ± 0.6 | 2.8 ± 0.6 |
| C=S.COC1CCC1 | 80.3 ± 0.6 | 30.4 ± 0.6 |
| CCC/C(=C\S)OC | 94.5 ± 0.6 | -6.4 ± 0.6 |

* * *

NCC1=CCCCS1

| product | barrier (kcal/mol) | reaction energy (kcal/mol) |
|---|---|---|
| C=C.C=CC(=S)CN | 55.5 ± 0.6 | 43.1 ± 0.6 |
| C=CC/C=C(\S)CN | 76.3 ± 2.1 | 20.8 ± 0.6 |
| C=CCCC(=S)CN | 76.4 ± 0.6 | 18.9 ± 0.6 |
| CC/C=C\C(=S)CN | 88.7 ± 2.1 | 17.9 ± 0.6 |

* * *

COC(=O)C#CF

| product | barrier (kcal/mol) | reaction energy (kcal/mol) |
|---|---|---|
| C=O.O=C=C=CF | 49.4 ± 0.5 | 11.0 ± 0.5 |
| COC(F)=C=C=O | 54.7 ± 0.5 | -12.9 ± 0.5 |